Computed reactions and their energies (gas phase, no zero-point energy; reactants and products apart; closed-shell steps only)

# C=C(C)c1cccs1.[SiH4]
- CC(C)=C1SC=CC1[SiH3]: ΔE -11.6 ± 0.6 kcal/mol  (addition)
- C/C(C[SiH3])=C1/CC=CS1: ΔE -11.0 ± 0.6 kcal/mol  (addition)
- C=C(C)C1([SiH3])C=CCS1: ΔE -4.6 ± 0.6 kcal/mol  (addition)
- C=C(C)[C@H]1C=C[C@H]([SiH3])S1: ΔE -6.5 ± 0.6 kcal/mol  (addition)
- C/C(C[SiH3])=C1\CC=CS1: ΔE -11.0 ± 0.6 kcal/mol  (addition)
# C=C(C)C(F)(F)F.C=[N+](C)[O-]
- CN1CCC(C)(C(F)(F)F)O1: ΔE -33.2 ± 0.8 kcal/mol  ([3+2] cycloaddition)
- C=C(CCN(C)O)C(F)(F)F: ΔE -19.0 ± 0.8 kcal/mol  (addition)
- C=NC.CC1(C(F)(F)F)CO1: ΔE -18.4 ± 0.8 kcal/mol
# O/C=C/C=C\C(F)F
- OC/C=C\C=C(F)F: ΔE 8.9 ± 0.6 kcal/mol  ([1,5] hydrogen shift)
- OC(F)/C=C\C=C\F: ΔE 3.9 ± 0.6 kcal/mol  ([1,5] shift of a group)
- OC1C=CCC1(F)F: ΔE -15.1 ± 0.6 kcal/mol
# CC(C)(O)C#CC(O)O
- CC(C)(O)C#CC=O.O: ΔE 8.7 ± 0.4 kcal/mol  (loss of water)
- CC(C)(O)C(O)=C=CO: ΔE -2.1 ± 0.4 kcal/mol  ([1,3] shift of a group)
- CC(C)=C=C(O)C(O)O: ΔE -4.6 ± 0.4 kcal/mol  ([1,3] shift of a group)
- C#CC(C)(C)O.O=CO: ΔE -0.7 ± 0.4 kcal/mol  (loss of formic acid)
- C=C(C)C#CC(O)O.O: ΔE 11.8 ± 0.4 kcal/mol  (loss of water)
- C#CC(O)O.CC(C)=O: ΔE 12.3 ± 0.4 kcal/mol  (loss of acetone)
- CC1(C)O/C1=C/C(O)O: ΔE -2.5 ± 0.4 kcal/mol
- C.CC(=O)C#CC(O)O: ΔE 10.0 ± 0.4 kcal/mol  (loss of methane)
# O=C=C1[C@H]2C=C(F)O[C@@H]1C2
- O=C=C=CC/C=C\C(=O)F: ΔE -12.8 ± 0.7 kcal/mol
# C=C/C=C/CF.C=CC(=C)OC
- C=C(OC)[C@H]1CC=C[C@@H](CF)C1: ΔE -42.3 ± 0.8 kcal/mol  ([4+2] cycloaddition)
# C/C(=C/CCO)CCl
- C=CC(C)CCl.C=O: ΔE 22.1 ± 0.6 kcal/mol  (loss of formaldehyde)
- CC1(CCl)CCCO1: ΔE -11.6 ± 0.6 kcal/mol
- C/C=C(/C)CCl.C=O: ΔE 19.8 ± 0.6 kcal/mol  (loss of formaldehyde)
# C=C(C)C(C)C
- CC1CC1(C)C: ΔE 6.3 ± 0.2 kcal/mol
- CC(C)=C(C)C: ΔE -0.6 ± 0.3 kcal/mol  ([1,3] hydrogen shift)
# C/C=C\C=O
- C=C/C=C\O: ΔE 7.2 ± 0.2 kcal/mol  ([1,5] hydrogen shift)
- CC1C=CO1: ΔE 24.3 ± 0.2 kcal/mol  (ring closure (ring of 4))
- C1=COCC1: ΔE 2.5 ± 0.2 kcal/mol
- CC=C=CO: ΔE 23.6 ± 0.2 kcal/mol  ([1,3] hydrogen shift)
- C[C@H]1[C@@H]2O[C@H]12: ΔE 56.5 ± 0.2 kcal/mol
- C=CCC=O: ΔE 3.9 ± 0.2 kcal/mol
- OC1C=CC1: ΔE 20.7 ± 0.2 kcal/mol
# C#C/C=C\C=C.c1cc[nH]c1
- C#C[C@H]1C=CC[C@@H]2C=CN[C@H]12: ΔE -13.0 ± 0.8 kcal/mol  ([4+2] cycloaddition)
- C=C[C@H]1C=C=C[C@@H]2C=CN[C@H]12: ΔE 9.7 ± 0.8 kcal/mol  ([4+2] cycloaddition)
# CC1=C[C@H](S)[C@H](N)N1
- CC1=[NH+][C@@H](N)[C@@H]([S-])C1: ΔE 17.1 ± 0.6 kcal/mol  ([1,3] hydrogen shift)
- C/C(N)=C/C(S)C=N: ΔE 9.3 ± 0.6 kcal/mol
- CC(=N)/C=C(/S)CN: ΔE 11.9 ± 0.6 kcal/mol
- CC1=C[C-](S)C(N)[NH2+]1: ΔE 46.6 ± 0.6 kcal/mol  (hydrogen shift)
- C/C(=C/C=S)NCN: ΔE 6.5 ± 0.6 kcal/mol
# O=C(O)/C=C\C=C\[SiH3]
- OC1=CC=CC([SiH3])O1: ΔE 18.9 ± 0.6 kcal/mol  (ring closure (ring of 6))
- O=C=C/C=C\C(O)[SiH3]: ΔE 32.4 ± 0.6 kcal/mol  ([1,5] shift of a group)
- OC1=C[C@H]2[C@H]([SiH3])[C@H]2O1: ΔE 28.7 ± 0.6 kcal/mol
- O=C1C=CC(C[SiH3])O1: ΔE -6.7 ± 0.6 kcal/mol
- O[C@]12O[C@H]1C=C[C@@H]2[SiH3]: ΔE 27.7 ± 0.6 kcal/mol
- C=C/C=C/[SiH3].O=C=O: ΔE -3.6 ± 0.6 kcal/mol  (loss of carbon dioxide)
- O=C(O)C/C=C/C=[SiH2]: ΔE 18.8 ± 0.6 kcal/mol  ([1,5] hydrogen shift)
- O=C1C=CCC([SiH3])O1: ΔE 0.8 ± 0.6 kcal/mol